Isomers by computed energy, kcal/mol (gas phase, no zero-point energy; best shapes found; ±0.6 kcal/mol)

| isomer | energy |
|---|---|
| CNC(=C=C(C)O)CN | 0 |
| C[NH2+]C(=C=C(C)[O-])CN | 23 |
| C=C(O)/[C-]=C(/CN)[NH2+]C | 47 |